Calculated reactions (gas phase, no zero-point energy; closed-shell steps only)

reactant: O=C1NC(Cl)O1
product: N=CCl.O=C=O
barrier: 33.6 ± 0.4 kcal/mol

reactant: O=C1NC(Cl)O1
product: N=C=O.O=CCl
barrier: 35.4 ± 0.4 kcal/mol

* * *

reactant: FC12[SiH2]CN1S2
product: FC1=[N+]([S-])C[SiH2]1
barrier: 29.4 ± 0.5 kcal/mol

reactant: FC12[SiH2]CN1S2
product: C=NSC(F)=[SiH2]
barrier: 37.0 ± 0.4 kcal/mol

reactant: FC12[SiH2]CN1S2
product: FC(=S)N1C[SiH2]1
barrier: 38.8 ± 2.1 kcal/mol

reactant: FC12[SiH2]CN1S2
product: FC1=NC[SiH2]S1
barrier: 39.1 ± 2.1 kcal/mol

reactant: FC12[SiH2]CN1S2
product: FC1(S)N=C[SiH2]1
barrier: 51.8 ± 2.0 kcal/mol

reactant: FC12[SiH2]CN1S2
product: FC1([S-])[NH+]=C[SiH2]1
barrier: 64.1 ± 0.4 kcal/mol

* * *

reactant: C=CCC(P)(Cl)C(=C)CCl
product: C=CCC(=P)C(=C)CCl.Cl
barrier: 42.5 ± 0.7 kcal/mol

reactant: C=CCC(P)(Cl)C(=C)CCl
product: C=CCC(=[PH2]Cl)C(=C)CCl
barrier: 44.1 ± 0.7 kcal/mol

reactant: C=CCC(P)(Cl)C(=C)CCl
product: PC1(Cl)CCCC/C1=C\Cl
barrier: 46.2 ± 0.7 kcal/mol

reactant: C=CCC(P)(Cl)C(=C)CCl
product: C=C(CCl)C(=P)Cl.C=CC
barrier: 48.1 ± 0.7 kcal/mol

reactant: C=CCC(P)(Cl)C(=C)CCl
product: C[C@H]1C/C(=C\Cl)[C@@](P)(Cl)C1
barrier: 49.7 ± 0.7 kcal/mol

reactant: C=CCC(P)(Cl)C(=C)CCl
product: C=C(CCl)[C@]1(Cl)C[C@@H](C)P1
barrier: 70.0 ± 0.8 kcal/mol

reactant: C=CCC(P)(Cl)C(=C)CCl
product: C=C1[C@H](Cl)[C@H](C)C[C@@]1(P)Cl
barrier: 79.7 ± 0.8 kcal/mol

reactant: C=CCC(P)(Cl)C(=C)CCl
product: C[C@]1(CCl)CC=C[C@]1(P)Cl
barrier: 80.6 ± 2.1 kcal/mol

* * *

reactant: NC(S)N(CN=O)CC1=CC1
product: N=CN(CN=O)CC1=CC1.S
barrier: 25.6 ± 0.8 kcal/mol

reactant: NC(S)N(CN=O)CC1=CC1
product: NC(S)/[N+](=C/C1=CC1)CN[O-]
barrier: 37.0 ± 0.8 kcal/mol

reactant: NC(S)N(CN=O)CC1=CC1
product: N=CS.O=NCNCC1=CC1
barrier: 53.9 ± 0.8 kcal/mol

reactant: NC(S)N(CN=O)CC1=CC1
product: NC1SN(O)CN1CC1=CC1
barrier: 68.0 ± 2.1 kcal/mol

* * *

reactant: C[C@]1(F)CCC[C@@H]1F
product: C=C1CCCC1F.F
barrier: 59.2 ± 0.6 kcal/mol

reactant: C[C@]1(F)CCC[C@@H]1F
product: CC1(F)C=CCC1.F
barrier: 60.0 ± 0.6 kcal/mol

reactant: C[C@]1(F)CCC[C@@H]1F
product: CC1=C(F)CCC1.F
barrier: 62.0 ± 0.6 kcal/mol

reactant: C[C@]1(F)CCC[C@@H]1F
product: CC1=CCCC1F.F
barrier: 62.3 ± 0.6 kcal/mol

reactant: C[C@]1(F)CCC[C@@H]1F
product: C[C@]1(F)CC[C@H](F)C1
barrier: 83.8 ± 0.6 kcal/mol

* * *

reactant: C=NC[C@H](F)C(=O)[C@@H](S)Br
product: FC1CNCO/C1=C(\S)Br
barrier: 40.6 ± 0.7 kcal/mol

reactant: C=NC[C@H](F)C(=O)[C@@H](S)Br
product: FC1CNCO/C1=C(/S)Br
barrier: 42.1 ± 0.7 kcal/mol

reactant: C=NC[C@H](F)C(=O)[C@@H](S)Br
product: C=NCC(F)/C(O)=C(\S)Br
barrier: 70.5 ± 0.7 kcal/mol

reactant: C=NC[C@H](F)C(=O)[C@@H](S)Br
product: C=NC/C(F)=C(\O)C(S)Br
barrier: 74.2 ± 0.7 kcal/mol

reactant: C=NC[C@H](F)C(=O)[C@@H](S)Br
product: F[C@H]1C=NCO[C@H]1[C@@H](S)Br
barrier: 75.8 ± 0.8 kcal/mol

reactant: C=NC[C@H](F)C(=O)[C@@H](S)Br
product: C=NCC(F)C(=O)SCBr
barrier: 92.9 ± 0.7 kcal/mol

* * *

reactant: C[C@H]1C[C@](F)(CCO)[C@@H]1N
product: C[C@H]1C=C(CCO)[C@@H]1N.F
barrier: 62.5 ± 0.7 kcal/mol

reactant: C[C@H]1C[C@](F)(CCO)[C@@H]1N
product: C[C@H](C=N)C[C@H](F)CCO
barrier: 67.9 ± 0.7 kcal/mol

reactant: C[C@H]1C[C@](F)(CCO)[C@@H]1N
product: C=O.C[C@H]1C[C@@](C)(F)[C@@H]1N
barrier: 97.0 ± 0.7 kcal/mol

* * *

reactant: C=C=C/N=C(/C)N=C=O
product: C=C=CNC(=C)N=C=O
barrier: 71.0 ± 0.7 kcal/mol